Calculated reactions, lowest barriers found (electronic energies, gas phase; reactants and products apart; from a machine-learned potential)

reaction, barrier, reaction energy (kcal/mol)
CN[C@H](F)[C@H](C#N)COC>>CN/C=C(\C#N)COC.F  40 ± 1  11 ± 1
CN[C@H](F)[C@H](C#N)COC>>C/N=C\C(C#N)COC.F  48 ± 1  19 ± 1
CN[C@H](F)[C@H](C#N)COC>>C/N=C/C(C#N)COC.F  49 ± 1  15 ± 1
CN[C@H](F)[C@H](C#N)COC>>C/N=C\F.COCC=C=N  59 ± 1  46 ± 1
CN[C@H](F)[C@H](C#N)COC>>C/N=C\F.COCCC#N  78 ± 1  19 ± 1
CN[C@H](F)[C@H](C#N)COC>>COC[C@H]1C(=N)N(C)[C@@H]1F  90 ± 1  12 ± 1
CCC(S)/C(O)=C/Br>>CC[C@H]1S[C@]1(O)CBr  47 ± 1  -2 ± 1
CCC(S)/C(O)=C/Br>>CC[C@H]1S[C@@]1(O)CBr  47 ± 1  -1 ± 1
CCC(S)/C(O)=C/Br>>C=C.O/C(=C\S)CBr  61 ± 1  26 ± 1
CCC(S)/C(O)=C/Br>>C/C=C(S)\C(O)=C\Br.[H][H]  89 ± 1  35 ± 1
C=C(C)/C(CCN)=N\C(C)N>>C=C(C)C(=C)NC(C)N.C=N  48 ± 1  21 ± 1
C=C(C)/C(CCN)=N\C(C)N>>C=C(C)C(=N)CCN.CC=N  55 ± 1  14 ± 1
CC(C)=NC(=O)CC=O>>C=C(C)/N=C(\O)CC=O  33 ± 1  9 ± 1
CC(C)=NC(=O)CC=O>>CC1(C)NC(=O)C=CO1  52 ± 1  -13 ± 1
CC(C)=NC(=O)CC=O>>CC(C)=N/C(O)=C\C=O  56 ± 1  9 ± 1
CC(C)=NC(=O)CC=O>>CC(C)=NC(=O)/C=C/O  62 ± 1  4 ± 1
O=C=C1[C@@H]2ONS[C@H]12>>O=Cc1cs[nH]c1=O  14 ± 1  -96 ± 1
O=C=C1[C@@H]2ONS[C@H]12>>[NH-]/[S+]=C/C(=C=O)C=O  23 ± 2  -43 ± 1
O=C=C1[C@@H]2ONS[C@H]12>>[O-]/C=C1/[C@@H]2ON=[S+][C@H]12  38 ± 1  29 ± 2
O=C=C1[C@@H]2ONS[C@H]12>>OC1=C2[C@@H]3ON1S[C@H]23  70 ± 1  40 ± 1
C/C(F)=C1/CS1.NC/C(O)=C/S>>C[C@H](F)[C@]1([C@@](O)(C=S)CN)CS1  26 ± 1  -27 ± 1
C/C(F)=C1/CS1.NC/C(O)=C/S>>C[C@H](F)[C@]1(O/C(=C\S)CN)CS1  50 ± 1  -19 ± 1
CNOC=C=O>>C=N.O=CC=O  22 ± 1  -32 ± 1
CNOC=C=O>>CNC(=O)C=O  24 ± 2  -77 ± 1
O=C=C1CC(=O)C1F>>O=C1C=C(C(=O)F)C1  47 ± 1  -22 ± 1
O=C=C1CC(=O)C1F>>O=C=C1C[C@]2(F)O[C@H]12  49 ± 1  26 ± 1
O=C=C1CC(=O)C1F>>O=C=C1CC1(F)C=O  61 ± 1  13 ± 1
O=C=C1CC(=O)C1F>>C=C(C=O)C(F)=C=O  75 ± 1  2 ± 1
O=C=C1CC(=O)C1F>>O=C=C1C=C(O)C1F  78 ± 1  14 ± 1
O=C=C1CC(=O)C1F>>O=C1CC#COC1F  83 ± 1  55 ± 1